Addition: 15 computed examples (electronic energies, gas phase; relative to separate molecules; closed-shell steps only; from a machine-learned potential)

barrier, reaction energy in kcal/mol
- C=C1[CH-][N+]#CC1.C[SiH](O)PO → C=C1C=N[C@@H](O[Si@H](C)PO)C1: 1 ± 2, -82 ± 2
- C#CN.[CH2-][S+](C)C → [CH-]=C(N)C[S+](C)C: 18 ± 1, 0 ± 1
- C=C(S)C(C)=N.O=C1C=C1 → CC(=N)C(=S)CC1CC1=O: 21 ± 1, -29 ± 1
- CC1SNN1C.FC1(Cl)C=C1 → CC1S[NH+](C2[CH-]C2(F)Cl)N1C: 21 ± 1, 16 ± 1
- C=CCN=C.C[SiH]1SC1=S → C=NCCC[Si]1(C)SC1=S: 22 ± 1, -37 ± 1
- C/C(=N\O)NN.O=C1C=CN1S → C/C(=N/N)N(O)C1(O)C=CN1S: 36 ± 1, -2 ± 1
- C=C(C=O)CCl.O=NPSCO → C=C(CCl)C(O)OCSPN=O: 37 ± 2, -12 ± 2
- FC1=CB1.Nc1nnco1 → NC1(B2C=C2F)N=NCO1: 44 ± 1, 3 ± 1
- C=C(C)C=O.CC(Cl)OC=N → C=C(C)[C@@H](O)/N=C\O[C@H](C)Cl: 46 ± 1, -5 ± 1
- C=C1[CH-][N+]#CC1.C[SiH](O)PO → C[Si@@H](O)POC[C@@H]1[CH-][N+]#CC1: 49 ± 2, -7 ± 2
- C=C=NC(C)N.CC1(N)C=C1O → C/C(=N/[C@@H](C)N)N[C@]1(C)C=C1O: 50 ± 1, -33 ± 1
- CNC(F)CCl.N#CC1O[SiH2]1 → CN(C(=N)[C@@H]1O[SiH2]1)[C@@H](F)CCl: 53 ± 1, -13 ± 1
- FC1=CB1.Nc1nnco1 → FC1(Nc2nnco2)BC1: 53 ± 1, -2 ± 1
- CCOPO.S=C1NCC1Cl → CCOP(O)[C@@]1([S-])[NH2+]C[C@@H]1Cl: 56 ± 1, -7 ± 1
- C=C(F)C(=O)S.OCCCF → O/C(S)=C(/F)CC(O)CCF: 65 ± 1, -8 ± 1